Lowest calculated barriers found (electronic energies, gas phase; products apart; closed-shell steps only; from a machine-learned potential)

reactant: BC(CCl)C(=C)CBr
product: BCl.C=CC(=C)CBr
barrier: 17.1 ± 0.6 kcal/mol
reaction energy: -4.8 ± 0.6 kcal/mol

reactant: BC(CCl)C(=C)CBr
product: C[C@@]1(CBr)B[C@H]1CCl
barrier: 23.2 ± 0.6 kcal/mol
reaction energy: 10.7 ± 0.6 kcal/mol

reactant: BC(CCl)C(=C)CBr
product: ClC[C@@H]1BC[C@@H]1CBr
barrier: 32.0 ± 0.6 kcal/mol
reaction energy: -1.9 ± 0.6 kcal/mol

reactant: BC(CCl)C(=C)CBr
product: B[C@@]1(CCl)C[C@@H]1CBr
barrier: 54.9 ± 0.6 kcal/mol
reaction energy: 3.0 ± 0.6 kcal/mol


reactant: C=C=C(N)OCC(N)S
product: C=C[C@@]1(N)OC[C@@H](N)S1
barrier: 14.5 ± 0.6 kcal/mol
reaction energy: -30.2 ± 0.6 kcal/mol

reactant: C=C=C(N)OCC(N)S
product: C=C=C(N)OCC([NH3+])[S-]
barrier: 31.7 ± 0.6 kcal/mol
reaction energy: 17.6 ± 0.6 kcal/mol

reactant: C=C=C(N)OCC(N)S
product: C=CC(=N)OCC(N)S
barrier: 47.7 ± 0.6 kcal/mol
reaction energy: -26.8 ± 0.6 kcal/mol

reactant: C=C=C(N)OCC(N)S
product: C=C(CC(N)S)C(N)=O
barrier: 54.5 ± 0.6 kcal/mol
reaction energy: -51.8 ± 0.6 kcal/mol


reactant: F[C@@H]1C[C@@H]2CCN1S2
product: F[C@@H]1C[C@@H](S)CC=N1
barrier: 61.1 ± 2.1 kcal/mol
reaction energy: -4.9 ± 0.6 kcal/mol

reactant: F[C@@H]1C[C@@H]2CCN1S2
product: FC1CC=CCN1S
barrier: 70.6 ± 2.1 kcal/mol
reaction energy: 9.3 ± 0.6 kcal/mol

reactant: F[C@@H]1C[C@@H]2CCN1S2
product: FCCC1CC=NS1
barrier: 72.8 ± 0.6 kcal/mol
reaction energy: -0.5 ± 0.6 kcal/mol